Easiest reactions found, calculated (electronic energies, gas phase; products apart; from a machine-learned potential)

**CN(C)[C@@](F)(Cl)[C@H]1CO1**

| product | reaction energy (kcal/mol) | barrier (kcal/mol) | kind |
|---|---|---|---|
| CN(C)/C(F)=C1\CO1.Cl | 32.1 ± 0.6 | 35.5 ± 0.6 | loss of hydrogen chloride |
| CN(C)/C(Cl)=C1/CO1.F | 26.6 ± 0.6 | 43.8 ± 0.6 | loss of hydrogen fluoride |
| CN(C)[C@@]1(Cl)CO[C@H]1F | -9.9 ± 0.6 | 63.2 ± 0.6 |  |
| CN(C)C(F)(Cl)CC=O | -25.6 ± 0.6 | 73.9 ± 2.1 |  |